Calculated reactions (gas phase, electronic energies; relative to separate molecules; closed-shell steps only; machine-learned potential)

From CC[C@H]1S[C@@H](C)[C@H]1N

| product | barrier (kcal/mol) |
|---|---|
| C=C[C@@H](N)[C@H](S)CC | 58.9 ± 2.1 |
| C/C=C/[C@H](N)[C@H](C)S | 63.3 ± 2.1 |
| C/C=C\N.CCC=S | 67.5 ± 2.1 |
| CC[C@H]1SCC[C@H]1N | 86.2 ± 0.6 |
| C[C@H]1CS[C@@H](C)[C@H]1N | 86.9 ± 0.6 |

---

From C[C@H](S)[C@H]1C=NC(=C=S)C1

| product | barrier (kcal/mol) |
|---|---|
| C[C@H]([S-])[C@H]1C=[NH+]C(=C=S)C1 | 43.7 ± 0.7 |
| C[C@@H]1S[C@H]2C[C@@H]1C=N2.[C-]#[S+] | 68.0 ± 0.7 |
| CC(S)C1=CN=C(C=S)C1 | 72.0 ± 0.7 |
| C[C@H](S)C1=C[N-][C@@H](C#[S+])C1 | 77.2 ± 0.7 |

---

From NOC(O)O.OBN1CC1F

| product | barrier (kcal/mol) |
|---|---|
| NO[C@H](O)OB(O)N1C[C@H]1F.[H][H] | 34.9 ± 0.8 |

---

From NC/C=C/C(=S)C=S

| product | barrier (kcal/mol) |
|---|---|
| N/C=C/C=C(/S)C=S | 58.2 ± 0.6 |

---

From C/N=C(\N)C(C)C(C)=O

| product | barrier (kcal/mol) |
|---|---|
| C/C=C(\N)NC.C=C=O | 46.4 ± 0.6 |
| C/C=C(/C)O.CN=C=N | 58.2 ± 0.6 |
| C/N=C1\N[C@](C)(O)[C@@H]1C | 59.1 ± 0.6 |
| C=NC(=N)C(C)C(C)=O.[H][H] | 66.4 ± 0.6 |
| C=C(O)C(C)/C(N)=N/C | 72.7 ± 0.6 |

---

From CCC(=S)C#CCNC

| product | barrier (kcal/mol) |
|---|---|
| C=C=CC(=S)CC.C=N | 42.6 ± 0.6 |
| C=C.CNCC=C=C=S | 60.9 ± 0.7 |
| CCC1=[S+][C-]2CNCC12 | 71.3 ± 2.1 |
| CNCC1CCC2=C1S2 | 78.1 ± 2.1 |
| C/C=C1/S/C1=C\CNC | 81.8 ± 2.1 |

---

From CC(C)(O)C(C)(Br)N=O

| product | barrier (kcal/mol) |
|---|---|
| C/C(Br)=N/O.CC(C)=O | 26.1 ± 0.6 |
| Br.C=C(N=O)C(C)(C)O | 57.6 ± 2.1 |
| C=C(C)C(C)(Br)N=O.O | 71.6 ± 0.6 |

---

From C=C(CO)OP.[SiH3]N1CCN1

| product | barrier (kcal/mol) |
|---|---|
| C=CCO.PO[SiH2]N1CCN1 | 47.2 ± 0.8 |